Computed reactions, easiest found (gas phase, electronic energies; relative to separate molecules; products apart, ions in contact; closed-shell steps only)

{"reactant": "C/C=C1\\OS1.CSC=C(F)F", "reactions_kcal_mol": [{"product": "CS[C@@H]1[C@@H](C)[C@@]2(OS2)C1(F)F", "barrier": 33.4, "reaction_energy": -37.2, "error": 2.2, "type": "[2+2] cycloaddition"}, {"product": "C=C[C@@]1([C@@H](SC)C(F)F)OS1", "barrier": 39.7, "reaction_energy": -36.8, "error": 0.8, "type": "addition"}, {"product": "C=C[C@@]1([C@H](SC)C(F)F)OS1", "barrier": 42.4, "reaction_energy": -37.6, "error": 0.8, "type": "addition"}]}


{"reactant": "CO[C@@H]1S[C@@H]1N", "reactions_kcal_mol": [{"product": "COC(S)C=N", "barrier": 27.3, "reaction_energy": 1.9, "error": 0.4}, {"product": "COC(=S)CN", "barrier": 37.7, "reaction_energy": -10.0, "error": 0.4}, {"product": "CO/C(S)=C\\N", "barrier": 43.2, "reaction_energy": 1.3, "error": 0.4}, {"product": "CO/C=C(\\N)S", "barrier": 49.9, "reaction_energy": 1.6, "error": 0.4}]}


{"reactant": "C=CC(C)O/C=C(/C)CC", "reactions_kcal_mol": [{"product": "C/C=C/CC(C)(C=O)CC", "barrier": 27.5, "reaction_energy": -15.7, "error": 0.4, "type": "[3,3] sigmatropic shift"}]}


{"reactant": "CN1C=CCC1.O=C(Cl)NO", "reactions_kcal_mol": [{"product": "C[N+]1=CCCC1.[O-]/C(Cl)=N\\O", "barrier": 11.6, "reaction_energy": -1.2, "error": 0.8, "type": "hydrogen transfer between molecules"}, {"product": "CN1CCC(O/C(Cl)=N\\O)C1", "barrier": 40.9, "reaction_energy": 0.6, "error": 0.8, "type": "addition"}, {"product": "CN1CC=C[C@@H]1[C@@](O)(Cl)NO", "barrier": 45.6, "reaction_energy": -4.0, "error": 0.8, "type": "addition"}, {"product": "CN1CCC(N(O)C(=O)Cl)C1", "barrier": 59.1, "reaction_energy": -19.5, "error": 0.8, "type": "addition"}]}


{"reactant": "C[C@@](O)(CS)[C@@H](O)Br", "reactions_kcal_mol": [{"product": "Br.CC(O)(C=O)CS", "barrier": 32.0, "reaction_energy": 12.9, "error": 0.6, "type": "loss of hydrogen bromide"}, {"product": "Br.C/C(O)=C\\O.C=S", "barrier": 62.0, "reaction_energy": 51.9, "error": 0.6}, {"product": "C/C(=C\\S)C(O)Br.O", "barrier": 70.7, "reaction_energy": 14.0, "error": 0.6, "type": "loss of water"}, {"product": "C=C(CS)C(O)Br.O", "barrier": 72.3, "reaction_energy": 17.8, "error": 0.6, "type": "loss of water"}, {"product": "C/C(CS)=C(/O)Br.O", "barrier": 77.2, "reaction_energy": 16.0, "error": 0.6, "type": "loss of water"}, {"product": "CC(=O)CS.OCBr", "barrier": 97.6, "reaction_energy": 15.4, "error": 0.6}]}


{"reactant": "O=C(O)NCC1CN1", "reactions_kcal_mol": [{"product": "NCC1CN1.O=C=O", "barrier": 43.6, "reaction_energy": 5.9, "error": 0.6, "type": "loss of carbon dioxide"}, {"product": "[CH2-]/[NH+]=C/CNC(=O)O", "barrier": 48.4, "reaction_energy": 20.6, "error": 0.6, "type": "ring opening"}, {"product": "OC(O)=NCC1CN1", "barrier": 54.1, "reaction_energy": 22.8, "error": 0.6, "type": "[1,3] hydrogen shift"}, {"product": "O.O=C=NCC1CN1", "barrier": 61.0, "reaction_energy": 23.9, "error": 0.6, "type": "loss of water"}, {"product": "C/N=C/CNC(=O)O", "barrier": 68.4, "reaction_energy": -9.8, "error": 0.6}, {"product": "OC1(O)NCC2CN21", "barrier": 71.1, "reaction_energy": 15.9, "error": 0.6}]}


{"reactant": "NCN(OCCl)C(=C=O)ON", "reactions_kcal_mol": [{"product": "NC/N=C(/C=O)ON.O=CCl", "barrier": 14.6, "reaction_energy": -45.3, "error": 0.8}, {"product": "NC/N=C(\\C=O)ON.O=CCl", "barrier": 19.4, "reaction_energy": -48.0, "error": 0.8}, {"product": "C=O.NO/C(C=O)=N\\C=[NH2+].[Cl-]", "barrier": 29.9, "reaction_energy": -48.1, "error": 0.8}, {"product": "NOC1=C(O)NCN1OCCl", "barrier": 40.6, "reaction_energy": -16.4, "error": 0.8}]}


{"reactant": "CC/N=C1\\OCC1(F)Br", "reactions_kcal_mol": [{"product": "CCN1[C]C(F)(Br)CO1", "barrier": 58.5, "reaction_energy": 43.5, "error": 0.6, "type": "[1,2] shift of a group"}, {"product": "Br.C/C=N/C1=C(F)CO1", "barrier": 66.8, "reaction_energy": 30.3, "error": 0.7, "type": "loss of hydrogen bromide"}]}


{"reactant": "C/C=C(\\C)C(CO)=C(C)C", "reactions_kcal_mol": [{"product": "CC1=C(CO)C(C)(C)C1C", "barrier": 39.9, "reaction_energy": 3.0, "error": 0.5, "type": "ring closure (ring of 4)"}, {"product": "C=C(C)/C(CO)=C(/C)CC", "barrier": 40.6, "reaction_energy": 1.7, "error": 0.5, "type": "[1,5] hydrogen shift"}, {"product": "C/C=C(\\C)C1(C(C)C)CO1", "barrier": 71.9, "reaction_energy": 9.7, "error": 0.4}, {"product": "CC1=C(CO)[C@@H](C)C[C@H]1C", "barrier": 76.8, "reaction_energy": -18.2, "error": 2.0}, {"product": "C/C=C(\\C)C=C(C)C.C=O", "barrier": 81.4, "reaction_energy": 17.9, "error": 2.0, "type": "loss of formaldehyde"}, {"product": "C=C/C(C)=C(\\CO)C(C)C", "barrier": 91.6, "reaction_energy": 2.1, "error": 0.4, "type": "[1,5] hydrogen shift"}, {"product": "C.C=C(C)C(=C=CC)CO", "barrier": 93.6, "reaction_energy": 29.1, "error": 0.5, "type": "loss of methane"}]}


{"reactant": "CCC1(O)C=CNN=C1O", "reactions_kcal_mol": [{"product": "CCC1(O)C=CNNC1=O", "barrier": 42.4, "reaction_energy": -1.9, "error": 0.7, "type": "[1,3] hydrogen shift"}, {"product": "CCc1ccnnc1O.O", "barrier": 58.2, "reaction_energy": -8.1, "error": 0.7, "type": "loss of water"}, {"product": "CCC1(O)C=C[N-][NH+]=C1O", "barrier": 65.6, "reaction_energy": 21.2, "error": 0.7, "type": "[1,2] hydrogen shift"}, {"product": "CC[C@@]1(O)[C@H]2CN=N[C@]21O", "barrier": 73.2, "reaction_energy": 27.5, "error": 0.7}]}


{"reactant": "COC(C)(Cl)C=O", "reactions_kcal_mol": [{"product": "C=C(C=O)OC.Cl", "barrier": 41.4, "reaction_energy": 16.6, "error": 0.5, "type": "loss of hydrogen chloride"}, {"product": "COC(C)=C=O.Cl", "barrier": 53.5, "reaction_energy": 29.9, "error": 0.5, "type": "loss of hydrogen chloride"}, {"product": "C/C(Cl)=C\\O.C=O", "barrier": 61.8, "reaction_energy": 21.8, "error": 0.5, "type": "loss of formaldehyde"}, {"product": "CC(=O)C=O.CCl", "barrier": 74.3, "reaction_energy": 5.5, "error": 0.5, "type": "loss of chloromethane"}, {"product": "COC(C=O)CCl", "barrier": 76.0, "reaction_energy": 6.5, "error": 0.6}]}


{"reactant": "OC[C@@H]1CCCO[Si@H]1O", "reactions_kcal_mol": [{"product": "C=C1CCCO[SiH]1O.O", "barrier": 66.2, "reaction_energy": 10.7, "error": 0.6, "type": "loss of water"}, {"product": "O=[SiH]OCCCCCO", "barrier": 68.9, "reaction_energy": 32.1, "error": 0.6}, {"product": "[O-][SiH]1OCCCCC[OH+]1", "barrier": 69.6, "reaction_energy": 17.5, "error": 0.6}, {"product": "O=CCCC(CO)[SiH2]O", "barrier": 72.8, "reaction_energy": 44.6, "error": 0.6}, {"product": "C=CCC(CO)[SiH](O)O", "barrier": 76.5, "reaction_energy": 7.9, "error": 0.6}, {"product": "O[SiH]1OCCCCCO1", "barrier": 78.6, "reaction_energy": -28.2, "error": 0.7}, {"product": "C=CCCCO[Si-]=[OH+].O", "barrier": 80.7, "reaction_energy": 38.0, "error": 0.6, "type": "loss of water"}, {"product": "OCC1CCC[Si]1(O)O", "barrier": 109.8, "reaction_energy": -18.0, "error": 2.1}]}